Isomers, calculated energies in eV (gas phase, electronic energies; best shapes found; ±0.03 eV)

CC1=NNC(=O)C1(Br)CO < C/C(=N/N)C1(Br)COC1=O < CC1=N[NH2+]CC1(Br)C(=O)[O-] < C=C(NN)C1(Br)COC1=O
0.00, 0.99, 1.23, 1.47

---

CC1NC(=O)C/C1=C\Cl < C/C(=C\Cl)C(C)N=C=O < C=C(CCl)C(C)N=C=O < C/C=C1/CC(=N)OC1Cl < CC1NC(O)=C/C1=C\Cl < C=C/C(=C/Cl)CC(=N)O < CC1[NH2+]C([O-])=C/C1=C\Cl
0.00, 0.49, 0.58, 0.70, 0.82, 0.97, 1.33